Lowest calculated barriers found (gas phase, electronic energies; reactants and products apart; closed-shell steps only; from a machine-learned potential)

product, reaction energy, barrier (kJ/mol)

**FC(=C=C=S)C1CC1**
FC1=CCCSC#C1	22 ± 2	218 ± 9
C/C=C\C(F)=C=C=S	-31 ± 2	234 ± 9
C=C/C=C(/F)C=C=S	-64 ± 2	242 ± 9
FC(C#CS)=C1CC1	86 ± 2	274 ± 2
FCCC=C=C=C=S	13 ± 2	274 ± 9

**NC[C@@]1(N)[C@@H]2CC=N[C@@H]21**
N=C(CN)C1C=NCC1	-48 ± 3	151 ± 3
NCC1(N)C=NC=CC1	-35 ± 3	216 ± 3
NCC1(N)C=CCN=C1	-33 ± 3	225 ± 3
NC[C@@]1(N)[C@@H]2C[C]N[C@@H]21	143 ± 3	321 ± 3
C[C@@H]1[C@@H]2N=CN[C@]12CN	-17 ± 3	347 ± 3

**OC1=CC=C(Br)CN1**
C=C(Br)/C=C\C(=N)O	39 ± 2	140 ± 2
[O-]C1=CC=C(Br)C[NH2+]1	65 ± 2	163 ± 2
OC1=NCC(Br)C=C1	-46 ± 2	179 ± 2
O=C1CC=C(Br)CN1	-79 ± 2	191 ± 2
OC1=[NH+][CH-]C(Br)=CC1	120 ± 2	223 ± 2
OC1C=CC(Br)=CN1	-5 ± 2	244 ± 2
[OH2+]C1=CC=C(Br)C[N-]1	263 ± 2	278 ± 2

**BC[C@@H](CN)[C@H](N)OC**
BCC(C=N)CN.CO	75 ± 3	237 ± 3
BC/C(=C\OC)CN.N	76 ± 3	324 ± 3
BCCC(N)OC.C=N	97 ± 3	460 ± 3

**C/C(N)=C(/O)S.O=CNNCO**
C[C@@](N)(O/C=N/NCO)[C@H](O)S	-1 ± 4	113 ± 4

**CC(O)C(O)=C=CN**
CC(O)C(=O)/C=C/N	-141 ± 2	146 ± 2
CC(O)C(=O)/C=C\N	-162 ± 2	159 ± 2
CC(O)/C(O)=C\C=N	-81 ± 2	185 ± 2
CC(O)C#CC=N.O	61 ± 2	192 ± 2
CC=O.NCC#CO	123 ± 2	229 ± 2
C[C@@H]1O[C@H](N)C=C1O	-112 ± 2	300 ± 2
C.NC=C=C(O)C=O	29 ± 2	379 ± 2

**NC1=C2[C-]3SC[N+]123**
C=NC(N)=C=C=S	-448 ± 2	10 ± 2
NC#CC1=NCS1	-392 ± 2	24 ± 2

**C[C@H](Br)S[C@@H](C)N**
Br.C=CSC(C)N	92 ± 2	160 ± 2

**CC#CSCC.O/N=C(/F)Cl**
C=C=C(SCC)C(F)(Cl)NO	-54 ± 3	168 ± 3
C/C=C(/O/N=C(/F)Cl)SCC	-114 ± 3	180 ± 3
C=C=C(SCC)N(O)C(F)Cl	-39 ± 3	201 ± 3

**CCO[Si](N)([SiH3])CC**
C=C.CC[Si](N)(O)[SiH3]	69 ± 2	292 ± 2
CC.CCO[Si](=N)[SiH3]	186 ± 2	321 ± 2
C/C=[Si](\N)OCC.[SiH4]	237 ± 2	339 ± 3
CC[Si]1(N)OCC[SiH2]1.[H][H]	66 ± 2	356 ± 2
CC.CC[Si]1(N)O[SiH2]1	14 ± 2	377 ± 2

**CCC(C(C)=C=NO)=C(C)C**
CCC1=C(C)/C(=N\O)C1(C)C	-68 ± 3	137 ± 3

**CCOC(=O)OC(C)=N**
CC#N.CCOC(=O)O	4 ± 3	89 ± 3
C=C=N.CCOC(=O)O	121 ± 3	191 ± 3
C=C(N)OC(=O)OCC	39 ± 3	295 ± 3